Calculated reactions (gas phase, no zero-point energy; relative to separate molecules; closed-shell steps only; machine-learned potential)

reactant: NC(=O)C(CO)CO
product: N=C(O)C(CO)CO
barrier: 47.9 ± 0.6 kcal/mol

reactant: NC(=O)C(CO)CO
product: N[C@@]1(O)OC[C@@H]1CO
barrier: 53.5 ± 0.6 kcal/mol

reactant: NC(=O)C(CO)CO
product: N.O=C1OCC1CO
barrier: 60.7 ± 0.6 kcal/mol

reactant: NC(=O)C(CO)CO
product: C=C(CO)C(N)=O.O
barrier: 68.3 ± 0.6 kcal/mol

reactant: NC(=O)C(CO)CO
product: NC(O)=C(CO)CO
barrier: 70.5 ± 0.6 kcal/mol

reactant: NC(=O)C(CO)CO
product: [NH3+]C([O-])=C(CO)CO
barrier: 82.2 ± 0.6 kcal/mol

reactant: NC(=O)C(CO)CO
product: N[C@@]1(O)[C@@H](O)[C@@H]1CO
barrier: 85.9 ± 0.6 kcal/mol

reactant: NC(=O)C(CO)CO
product: N=C=O.OCCCO
barrier: 90.8 ± 0.6 kcal/mol

reactant: NC(=O)C(CO)CO
product: C=O.NC(=O)CCO
barrier: 96.6 ± 0.6 kcal/mol

---

reactant: CO[C@@H]1C[C@@H]1N
product: COC(C)C=N
barrier: 55.7 ± 0.4 kcal/mol

reactant: CO[C@@H]1C[C@@H]1N
product: C=C(CN)OC
barrier: 63.9 ± 0.4 kcal/mol

reactant: CO[C@@H]1C[C@@H]1N
product: CO/C=C(/C)N
barrier: 65.3 ± 0.4 kcal/mol

reactant: CO[C@@H]1C[C@@H]1N
product: CO/C(C)=C\N
barrier: 65.8 ± 0.4 kcal/mol

reactant: CO[C@@H]1C[C@@H]1N
product: CO[C@@H]1[CH-][C@@H]1[NH3+]
barrier: 67.9 ± 0.4 kcal/mol

---

reactant: CC([BH2-][NH+]1COSC1=O)N1CS1
product: CC(BNCOSC=O)N1CS1
barrier: 29.1 ± 0.8 kcal/mol

---

reactant: C=C1CSP1C.C=C=C(F)Cl
product: C=CC(F)(Cl)CC1=CSP1C
barrier: 31.8 ± 0.8 kcal/mol

reactant: C=C1CSP1C.C=C=C(F)Cl
product: C#C[C@@](F)(Cl)[C@@]1(C)CSP1C
barrier: 35.1 ± 0.8 kcal/mol

reactant: C=C1CSP1C.C=C=C(F)Cl
product: C=C1C[S+](C(=C)[C-](F)Cl)P1C
barrier: 37.7 ± 0.9 kcal/mol

---

reactant: CC(=O)SCN.CC1(O)CP1
product: CC(=O)OC1(C)CP1.NCS
barrier: 45.6 ± 0.8 kcal/mol

reactant: CC(=O)SCN.CC1(O)CP1
product: C[C@@H](OP1C[C@@]1(C)O)SCN
barrier: 61.6 ± 0.8 kcal/mol

reactant: CC(=O)SCN.CC1(O)CP1
product: C[C@@H](OP1C[C@]1(C)O)SCN
barrier: 61.6 ± 0.8 kcal/mol

---

reactant: C=C/C(C)=C(/F)PC
product: C/C=C(C)\C(F)=P\C
barrier: 29.4 ± 0.6 kcal/mol

reactant: C=C/C(C)=C(/F)PC
product: C/P=C(\F)C1(C)CC1
barrier: 50.4 ± 2.1 kcal/mol

reactant: C=C/C(C)=C(/F)PC
product: CC1=CCP(C)C1F
barrier: 52.3 ± 0.6 kcal/mol

reactant: C=C/C(C)=C(/F)PC
product: C=CC(C)=C=PC.F
barrier: 64.8 ± 0.6 kcal/mol

reactant: C=C/C(C)=C(/F)PC
product: C=[PH]1C(F)=C(C)C1C
barrier: 65.9 ± 0.6 kcal/mol

---

reactant: C=C(CCl)C(=C=CN)CCC
product: CCCC1=C(CCl)C/C1=C/N
barrier: 37.2 ± 0.8 kcal/mol

reactant: C=C(CCl)C(=C=CN)CCC
product: CCCC1=C(C=N)C1(C)CCl
barrier: 59.9 ± 0.8 kcal/mol

reactant: C=C(CCl)C(=C=CN)CCC
product: C=C(CCl)/C(=C\C=N)CCC
barrier: 77.0 ± 0.8 kcal/mol

---

reactant: CC(Cl)(CN)C(=O)NO
product: C[C@@]1(Cl)CN[C@]1(O)NO
barrier: 60.2 ± 0.7 kcal/mol

reactant: CC(Cl)(CN)C(=O)NO
product: CC(Cl)CN.O=C=NO
barrier: 88.1 ± 0.6 kcal/mol

reactant: CC(Cl)(CN)C(=O)NO
product: C=N.CC(Cl)C(=O)NO
barrier: 102.5 ± 0.6 kcal/mol